Computed activation energies (gas phase, electronic energies; closed-shell steps only)

Start: COC(C)(CS)C(C)C

| product | barrier (kcal/mol) | kind |
|---|---|---|
| C=C(CS)C(C)C.CO | 66.4 ± 0.6 | loss of methanol |
| CC(C)=C(C)CS.CO | 69.4 ± 0.6 | loss of methanol |
| COC(C)(S)CC(C)C | 82.0 ± 0.6 |  |
| C=S.COC(C)C(C)C | 82.3 ± 0.6 |  |
| C=O.CC(C)C(C)CS | 85.0 ± 2.1 | loss of formaldehyde |
| C=CC.C[OH+][C-](C)CS | 102.5 ± 0.6 | loss of propene |
| CCC.CO/C(C)=C/S | 110.4 ± 0.6 |  |

---

Start: CCN1CC1(CS)NC

| product | barrier (kcal/mol) | kind |
|---|---|---|
| CCNC/C(CS)=N/C | 54.1 ± 2.1 |  |
| CCNC/C(=C\S)NC | 55.0 ± 0.6 |  |
| C/C=N/C(C)(CS)NC | 69.5 ± 2.1 |  |
| CCN1[CH-]C1(CS)[NH2+]C | 72.4 ± 0.6 | [1,3] hydrogen shift |
| C=C.CNC1(CS)CN1 | 79.1 ± 0.6 | loss of ethylene |